Calculated reactions, lowest barriers found (gas phase, no zero-point energy; relative to separate molecules; products apart, ions in contact; closed-shell steps only)

CCC([SiH3])CO
→ C=CCC.O[SiH3]: barrier 37.9 ± 0.4 kcal/mol, reaction energy -11.1 ± 0.4 kcal/mol
→ C=C([SiH3])CC.O: barrier 66.3 ± 0.4 kcal/mol, reaction energy +9.2 ± 0.4 kcal/mol  (loss of water)
→ CCC(O)C[SiH3]: barrier 87.2 ± 0.4 kcal/mol, reaction energy -4.9 ± 0.4 kcal/mol
→ C=O.CCC[SiH3]: barrier 89.3 ± 0.5 kcal/mol, reaction energy +17.0 ± 0.4 kcal/mol  (loss of formaldehyde)
→ CCC([SiH3])C=O.[H][H]: barrier 90.5 ± 0.4 kcal/mol, reaction energy +21.1 ± 0.4 kcal/mol  (loss of hydrogen)


CC1NN1N1ON1O.[NH-]/C=C\C=C1/C2O[S+]12
→ CC1[N-]N1N1ON1O.N=CC/C=C1\C2O[S+]12: barrier 49.0 ± 2.3 kcal/mol, reaction energy +44.2 ± 2.3 kcal/mol  (hydrogen transfer between molecules)
→ C[C@H]1NN1N1ON1O[C@@H](C=N)C[C-]1C2O[S+]12: barrier 54.1 ± 1.1 kcal/mol, reaction energy -13.7 ± 1.1 kcal/mol  (addition)


O=C1CCC=C2CCCN12
→ [O-]C1=CCCC2=[N+]1CCC2: barrier 61.3 ± 0.7 kcal/mol, reaction energy +35.8 ± 0.7 kcal/mol  (hydrogen shift)
→ C=CC1=[N+](C(=C)[O-])CCC1: barrier 69.8 ± 0.7 kcal/mol, reaction energy +55.7 ± 0.7 kcal/mol  (ring opening)
→ OC1=CCC=C2CCCN12: barrier 70.7 ± 0.7 kcal/mol, reaction energy +24.1 ± 0.7 kcal/mol  ([1,3] hydrogen shift)
→ O=CC/C=C\C1=NCCC1: barrier 71.7 ± 0.7 kcal/mol, reaction energy +33.3 ± 0.7 kcal/mol
→ O=C1CCCC2=[N+]1[CH-]CC2: barrier 91.9 ± 0.7 kcal/mol, reaction energy +45.9 ± 0.7 kcal/mol  ([1,4] hydrogen shift)


[BH3-][NH2+]CBr
→ B[NH2+]C.[Br-]: barrier 32.4 ± 0.3 kcal/mol, reaction energy +11.0 ± 0.3 kcal/mol  (loss of bromide)
→ BNC.Br: barrier 32.4 ± 0.3 kcal/mol, reaction energy -14.9 ± 0.3 kcal/mol  (loss of hydrogen bromide)
→ BNCBr.[H][H]: barrier 39.9 ± 0.3 kcal/mol, reaction energy 0.0 ± 0.3 kcal/mol  (loss of hydrogen)
→ BrC1[BH2-][NH2+]1.[H][H]: barrier 81.9 ± 0.3 kcal/mol, reaction energy +27.1 ± 0.3 kcal/mol  (loss of hydrogen)


C=C=C(C)C/C=C/CO
→ C#CCO.C=CC(=C)C: barrier 65.5 ± 0.4 kcal/mol, reaction energy +24.5 ± 0.4 kcal/mol
→ C=C=C(C)CCC1CO1: barrier 73.3 ± 0.4 kcal/mol, reaction energy +10.8 ± 0.4 kcal/mol


CN1[C@H]2OC(=O)O[C@H]21
→ C/N=C/C=O.O=C=O: barrier 35.9 ± 0.6 kcal/mol, reaction energy -21.6 ± 0.6 kcal/mol  (loss of carbon dioxide)
→ CN1C(=O)OC1C=O: barrier 58.3 ± 0.6 kcal/mol, reaction energy -5.4 ± 0.6 kcal/mol
→ CN1[C]OC(=O)OC1: barrier 62.9 ± 0.6 kcal/mol, reaction energy +16.4 ± 0.6 kcal/mol
→ C=NC1COC(=O)O1: barrier 67.0 ± 0.6 kcal/mol, reaction energy -17.9 ± 0.6 kcal/mol


C[BH2-][O+](CC)C(C)=O
→ CBOCC.CC=O: barrier 17.5 ± 0.6 kcal/mol, reaction energy -19.2 ± 0.6 kcal/mol  (loss of acetaldehyde)
→ CBOC(C)=O.CC: barrier 52.8 ± 0.6 kcal/mol, reaction energy -37.4 ± 0.6 kcal/mol  (loss of ethane)


O=C1CN(S)C(O)=C1O
→ O=C1C[NH+](S)C([O-])=C1O: barrier 55.1 ± 0.6 kcal/mol, reaction energy +14.1 ± 0.6 kcal/mol  ([1,3] hydrogen shift)
→ OC(=N\S)/C(O)=C1\CO1: barrier 60.6 ± 0.6 kcal/mol, reaction energy +41.8 ± 0.6 kcal/mol  ([1,5] shift of a group)
→ Oc1cn(S)c(O)c1O: barrier 72.8 ± 0.6 kcal/mol, reaction energy +12.2 ± 0.6 kcal/mol  ([1,3] hydrogen shift)